Computed barriers for different R in [R]CS with pyrrole (addition) (gas phase, no zero-point energy; relative to separate molecules; closed-shell steps only; lowest routes found)

R = ethyl: CCCS.c1cc[nH]c1 → CC[C@@H](S)[C@H]1C=CCN1

| R | barrier (kcal/mol) | reaction energy (kcal/mol) |
|---|---|---|
| trifluoromethyl | 59.1 ± 0.8 | 3.4 ± 0.8 |
| mercapto | 59.2 ± 0.6 | 2.3 ± 0.6 |
| propargyl | 63.8 ± 0.7 | 4.6 ± 0.7 |
| isopropyl | 66.6 ± 2.1 | 4.4 ± 0.7 |
| ethyl | 67.2 ± 0.6 | 3.7 ± 0.6 |